Addition: 6 computed examples (gas phase, electronic energies; relative to separate molecules; closed-shell steps only; from a machine-learned potential, ±0.04 eV)

barrier, reaction energy in eV
C=CC(=C)C.CS(=O)(=O)c1ccc[nH]1>>C=C(C)CCOS(=C)(=O)c1ccc[nH]1  2.93  1.55
OB(O)c1ccc[nH]1.c1ccoc1>>OB(O)[C@@H]1C=C[C@@H](c2ccco2)N1  2.64  0.33
O=CO.c1ccc(Cc2ccc[nH]2)cc1>>OC(O)C1C=NC(Cc2ccccc2)=C1  2.11  0.62
C=COC.Clc1ccc[nH]1>>COCCn1cccc1Cl  3.19  -0.74
CS.N#Cc1ccc[nH]1>>CSC1CC=C(C#N)N1  2.17  0.11
C=C(OC)PBr.NC=C=NCF>>COC(C)(PBr)C(=C/N)/N=C\F  1.52  -1.76